Calculated reactions (electronic energies, gas phase; reactants and products apart; closed-shell steps only)

CC(O[C:2](C=S)=[CH2:3])[BH2:1] → C[C@@H]1O[C@@H:2](C=S)[CH2:3][BH:1]1 (rearrangement): broken B1–H4; formed B1–C3, C2–H4; barrier 64 ± 3 kJ/mol, reaction energy -89 ± 2 kJ/mol

B[CH:1](C)OC(=C)C=[S:2] → [BH2-]=[C:1](C)OC(=C)C=[SH+:2] ([1,5] hydrogen shift): broken C1–H3; formed S2–H3; barrier 168 ± 9 kJ/mol, reaction energy 134 ± 9 kJ/mol

---

C[Si](C)(C)O/[CH:1]=C/[O:2][C:3](C)=O → C[Si](C)(C)O[CH:1](C=[O:2])[C:3](C)=O ([1,3] shift of a group): broken O2–C3; formed C1–C3; barrier 249 ± 3 kJ/mol, reaction energy 0 ± 3 kJ/mol

CC([O:3]/[CH:1]=[CH:2]/O[Si](C)(C)C)=[O:4] → CC(=[O:3])[OH:4].C[Si](C)(C)O[C:2]#[CH:1] (loss of acetic acid): broken C1–O3, C2–H5; formed O4–H5; barrier 286 ± 3 kJ/mol, reaction energy 123 ± 3 kJ/mol

C[Si](C)(C)O/C=C/OC([CH3:1])=[O:2] → C[Si](C)(C)O/C=C/OC(=[CH2:1])[OH:2] ([1,3] hydrogen shift): broken C1–H3; formed O2–H3; barrier 317 ± 3 kJ/mol, reaction energy 112 ± 3 kJ/mol

CC(=O)O/C=C/O[Si:1](C)([CH3:2])[CH3:3] → CC(=O)O/C=C/O[Si:1](C)=[CH2:3].[CH4:2] (loss of methane): broken Si1–C2, C3–H4; formed C2–H4; barrier 404 ± 3 kJ/mol, reaction energy 237 ± 3 kJ/mol

---

CO[C:1]#C[C@H:2]1[C@H](CN)[C:3]1=[NH:4] → CO[CH:1]=C=[CH:2]C(CN)[C:3]#[N:4] (rearrangement): broken C2–C3, N4–H5; formed C1–H5; barrier 122 ± 3 kJ/mol, reaction energy -187 ± 3 kJ/mol

CO[C:1]#C[C@@H:2]1[C:3](=N)[C@H:4]1CN → CO[CH:1]=C=[CH:2][C:4](CN)=[C:3]=N (rearrangement): broken C2–C3, C4–H5; formed C1–H5; barrier 283 ± 3 kJ/mol, reaction energy -94 ± 3 kJ/mol

COC#C[C@H:1]1[C@H](CN)[C:2]1=[NH:3] → COC#C[CH2:1]C(CN)[C:2]#[N:3] (rearrangement): broken C1–C2, N3–H4; formed C1–H4; barrier 305 ± 3 kJ/mol, reaction energy -160 ± 3 kJ/mol

COC#C[C@H]1[C:1](=[NH:2])[C@@H:3]1CN → COC#CC([C:1]#[N:2])[CH2:3]CN (rearrangement): broken C1–C3, N2–H4; formed C3–H4; barrier 324 ± 3 kJ/mol, reaction energy -149 ± 3 kJ/mol

---

NC1=N[S:1][NH:2]CC[CH2:3]1 → N/C(N=[S:1])=[CH:3]/CC[NH2:2] (rearrangement): broken S1–N2, C3–H4; formed N2–H4; barrier 216 ± 3 kJ/mol, reaction energy 122 ± 9 kJ/mol

N[C:1]1=N[S:2][NH:3][CH2:4]CC1 → N[CH:1](CC[CH:4]=[NH:3])N=[S:2] (rearrangement): broken S2–N3, C4–H5; formed C1–H5; barrier 244 ± 2 kJ/mol, reaction energy 145 ± 9 kJ/mol

NC1=[N:1][S:2][NH:3]CCC1 → NC(CCC[N:3]=[S:2])=[NH:1] (rearrangement): broken N1–S2, N3–H4; formed N1–H4; barrier 271 ± 3 kJ/mol, reaction energy 100 ± 9 kJ/mol

NC1=N[S:1][NH:2][CH2:3]CC1 → N/C(CC[CH:3]=[NH:2])=N/[SH:1] (rearrangement): broken S1–N2, N2–H4, C3–H5; formed S1–H4, N2–H5; barrier 369 ± 2 kJ/mol, reaction energy 20 ± 2 kJ/mol

C1C[CH2:3][C:2]([NH2:1])=NSN1 → C(C[CH3:3])NSN=[C:2]=[NH:1] (rearrangement): broken N1–H4, C2–C3; formed C3–H4; barrier 408 ± 2 kJ/mol, reaction energy 77 ± 2 kJ/mol

NC1=NS[NH:1][CH2:2][CH2:3]C1 → N/C(C[CH3:3])=N/S[N:1]=[CH2:2] (rearrangement): broken N1–H4, C2–C3; formed C3–H4; barrier 449 ± 2 kJ/mol, reaction energy 52 ± 2 kJ/mol

---

CO[C:1](CBr)=[O:2].OCC(=[CH2:3])[SH:4] → CO[C:1](CBr)([OH:2])[CH2:3]C(CO)=[S:4] (addition): broken S4–H5; formed C1–C3, O2–H5; barrier 105 ± 3 kJ/mol, reaction energy -25 ± 3 kJ/mol

C=C(S)C[OH:3].CO[C:1](CBr)=[O:2] → C=C(S)C[O:3][C:1](CBr)(OC)[OH:2] (addition): broken O3–H4; formed C1–O3, O2–H4; barrier 165 ± 3 kJ/mol, reaction energy 6 ± 3 kJ/mol

C=C(CO)[SH:3].C[O:1][C:2](=O)CBr → C=C(CO)[S:3][C:2](=O)CBr.C[OH:1] (exchange): broken O1–C2, S3–H4; formed O1–H4, C2–S3; barrier 167 ± 3 kJ/mol, reaction energy 38 ± 3 kJ/mol

CO[C:1](CBr)=[O:2].O[CH2:4]C(S)=[CH2:3] → CO[C:1](CBr)([OH:2])[CH2:3]/C(S)=[CH:4]\O (addition): broken C4–H5; formed C1–C3, O2–H5; barrier 172 ± 3 kJ/mol, reaction energy -24 ± 3 kJ/mol

COC(=[O:1])[CH2:2]Br.OC[C:4](S)=[CH2:3] → CO/C([O:1][C:4](S)(CO)[CH3:3])=[CH:2]\Br (addition): broken C2–H5; formed O1–C4, H5–C3; barrier 193 ± 3 kJ/mol, reaction energy 47 ± 3 kJ/mol

CO[C:1](CBr)=[O:2].OCC(=[CH2:3])[SH:4] → CO[CH:1](CBr)[O:2][CH2:3]C(CO)=[S:4] (addition): broken S4–H5; formed C1–H5, O2–C3; barrier 222 ± 3 kJ/mol, reaction energy 40 ± 3 kJ/mol

---

C1C[CH:2]=[O+][BH2-:1]1 → C1C[CH2:2]O[BH:1]1 (hydrogen shift): broken B1–H3; formed C2–H3; barrier 112 ± 1 kJ/mol, reaction energy -159 ± 1 kJ/mol